Easiest reactions found, calculated (electronic energies, gas phase; relative to separate molecules; products apart, ions in contact; closed-shell steps only)

Reactions of C[Si](C)(C)C#[N+]CO

| product | barrier (kJ/mol) | reaction energy (kJ/mol) | kind |
|---|---|---|---|
| CC1=NC[OH+][Si]1(C)C | 210 ± 2 | -36 ± 2 |  |
| C[Si](C)(C)/C=N\C=[OH+] | 256 ± 2 | 40 ± 2 | [1,3] hydrogen shift |
| C[SiH](C)CC#[N+]CO | 319 ± 2 | 64 ± 2 |  |
| C[Si](C)(C)C#[N+]C=O.[H][H] | 437 ± 2 | 147 ± 2 | loss of hydrogen |

---

Reactions of N=N[SiH2]C=O.NNC(=O)Br

| product | barrier (kJ/mol) | reaction energy (kJ/mol) | kind |
|---|---|---|---|
| N#N.N/[NH+]=C(/Br)O/[SiH]=C\[O-].[H][H] | 132 ± 3 | -56 ± 3 | loss of hydrogen |
| N=N[SiH2]C(O)NNC(=O)Br | 141 ± 3 | -57 ± 3 | addition |
| N=N[SiH2]C(O)O/C(Br)=N\N | 173 ± 3 | 35 ± 3 | addition |

---

Reactions of CO/C(C#CCBr)=C(/C)CO

| product | barrier (kJ/mol) | reaction energy (kJ/mol) | kind |
|---|---|---|---|
| C=C(CO)C(=C=CCBr)OC | 189 ± 3 | -7 ± 3 | [1,5] hydrogen shift |
| C=O.CC(=C=C=CCBr)CO | 224 ± 3 | 78 ± 3 | loss of formaldehyde |

---

Reactions of CC[C@]1(OC)C[C@@H]1CCl

| product | barrier (kJ/mol) | reaction energy (kJ/mol) | kind |
|---|---|---|---|
| C/C=C(/CCCCl)OC | 282 ± 3 | -35 ± 3 |  |
| C=C1CC1(CC)OC.Cl | 295 ± 3 | 127 ± 3 | loss of hydrogen chloride |
| C/C=C(\OC)C(C)CCl | 307 ± 9 | -32 ± 3 |  |
| C/C=C1\CC1CCl.CO | 330 ± 3 | 113 ± 3 | loss of methanol |
| CCC1=C(CCl)C1.CO | 342 ± 3 | 168 ± 3 | loss of methanol |
| CCC(C)(/C=C/Cl)OC | 344 ± 9 | -22 ± 3 |  |

---

Reactions of N[C@]1(CP[SiH3])CC[C@@H]1O

| product | barrier (kJ/mol) | reaction energy (kJ/mol) | kind |
|---|---|---|---|
| N.OC1CC=C1CP[SiH3] | 310 ± 3 | 90 ± 3 | loss of ammonia |
| CCC(N)(C=O)CP[SiH3] | 324 ± 3 | -43 ± 3 |  |
| NC1(CP[SiH3])C=CC1.O | 324 ± 3 | 85 ± 3 | loss of water |

---

Reactions of C=C1COC(N)(F)O1

| product | barrier (kJ/mol) | reaction energy (kJ/mol) | kind |
|---|---|---|---|
| C=C1COC(=N)O1.F | 160 ± 2 | 56 ± 2 | loss of hydrogen fluoride |
| NC(=O)F.O=C1CC1 | 212 ± 2 | 84 ± 2 |  |
| C=C(O)COC(=N)F | 222 ± 2 | 32 ± 2 |  |
| C=C(F)COC(N)=O | 224 ± 2 | -39 ± 2 |  |
| C=C(CO)OC(=N)F | 253 ± 2 | 68 ± 2 |  |